Lowest calculated barriers found (gas phase, no zero-point energy; reactants and products apart; closed-shell steps only; ±3 kJ/mol)

From C/C=C\SC1CCC=NN1
* C1=NN=CCC1.CCC=S, energy change +101 kJ/mol, Ea = 172 kJ/mol
* C[C@H]1CS[C@H]2CC[C@@H]1N=N2, energy change -27 kJ/mol, Ea = 242 kJ/mol

From C=C1CC=NC(O)N1C
* C/N=C(\C)C/C=N\C=O, energy change +12 kJ/mol, Ea = 167 kJ/mol
* C=C(C/C=N\C=O)NC, energy change +25 kJ/mol, Ea = 177 kJ/mol
* CN=C1CC(/N=C/O)C1, energy change +42 kJ/mol, Ea = 213 kJ/mol
* C=NC(=C)CC/N=C/O, energy change +38 kJ/mol, Ea = 247 kJ/mol
* CN1C(O)=N[C@H]2C[C@]21C, energy change -16 kJ/mol, Ea = 282 kJ/mol
* C=C/N=C\O.C=C=NC, energy change +169 kJ/mol, Ea = 283 kJ/mol
* C=NC(=C)CC/N=C\O, energy change +43 kJ/mol, Ea = 286 kJ/mol

From C/N=C1/SCN2NN12.CC(O)(F)CP
* C/N=C(/PCC(C)(O)F)N1NN1CS, energy change -24 kJ/mol, Ea = 293 kJ/mol

From C[C@H]1C[C@H](C)C(=O)OC(=O)S1
* CC(=C=O)CC(C)SC(=O)O, energy change +78 kJ/mol, Ea = 222 kJ/mol
* C=CCC(C)C(=O)OC(O)=S, energy change +99 kJ/mol, Ea = 243 kJ/mol
* C/C=C/C(C)C(=O)OC(O)=S, energy change +90 kJ/mol, Ea = 276 kJ/mol
* C=CCC(C)C(=O)OC(=O)S, energy change +73 kJ/mol, Ea = 279 kJ/mol
* C[C@H]1C[C@H](C)C(=O)OS1.[C-]#[O+], energy change +104 kJ/mol, Ea = 318 kJ/mol
* C[C@H]1C[C@@H]2C[C@@]1(O)OC(=O)S2, energy change -1 kJ/mol, Ea = 360 kJ/mol